Isomers by computed energy, kJ/mol (gas phase, electronic energies; best shapes found)

isomer,energy
CC[C@H](C)N=C=C(Cl)[C@@H](C)O,0
CC[C@](C)(Cl)NC#C[C@@H](C)O,29 ± 3
C[C@@H]1[C@@H]([C@@H](C)O)[C]N(Cl)[C@H]1C,120 ± 3
CC[C@H](C)N(Cl)C#C[C@@H](C)O,167 ± 3

isomer,energy
OC1CC(F)=C(Cl)C(Cl)(Cl)O1,0
C=C(F)C(Cl)C(Cl)(Cl)OC=O,27 ± 3
C/C(F)=C(/Cl)C(Cl)(Cl)OC=O,37 ± 3
O=CC/C(F)=C(/Cl)C(O)(Cl)Cl,46 ± 3

isomer,energy
C[C@H]1CC[C@@H](C)[C@]1(C)O,0
CCCCC(C)C(C)=O,5 ± 2
CCCC/C(C)=C(\C)O,52 ± 2

isomer,energy
COC(C)(C)C(=O)C#N,0
COC1(C)CC1=C=NO,339 ± 3
COC(C)(C)C#CN=O,362 ± 3

isomer,energy
CNC(=S)[C@H]1C[C@@H]1C,0
C=C(C)/C=C(\S)NC,43 ± 2
C/N=C(/S)[C@H]1C[C@@H]1C,56 ± 2
CN/C(S)=C1/CC1C,127 ± 2

isomer,energy
C#C[C@](N)(CO[C@@H](C)F)NC,0
C#C[C@](N)(C[C@@H](C)OF)NC,299 ± 3
C=C1N(C)[C@@]1(N)C[C@@H](C)OF,310 ± 3

isomer,energy
C=c1occ/c1=C\C(=O)S,0
C=C(C=C=O)C(=C)OC=S,119 ± 3
C=C1OC2CC1=CC(=O)S2,120 ± 3
O=C1S[C@H]2CC3=C(C[C@H]13)O2,171 ± 3

isomer,energy
CCC1=CC=CCS1,0
CCC1C=CC=CS1,8 ± 2
CC[C@]12C=CC[C@H]1S2,12 ± 2
C1=CC2(CC2)SCC1,52 ± 2
C=C/C=C\C(=S)CC,78 ± 2
CCC1=[S+][CH-]C=CC1,118 ± 2

isomer,energy
CCCC[Si](C)=S,0
CCC(C)[Si](C)=S,5 ± 2
C[C@H]1CC[Si@]1(C)S,6 ± 2
C=[Si](S)CCCC,127 ± 2

isomer,energy
C/C=N/C(=C=CF)/N=C/OC,0
C/C=N/C(=C=CF)/N=C\OC,29 ± 3
C=NC(=C=C(F)OC)/N=C/C,44 ± 3
C=CN/C(C#CF)=N/COC,99 ± 3
C/C=N/C(C#CF)=N/COC,102 ± 3